Calculated reactions, lowest barriers found (gas phase, electronic energies; products apart; machine-learned potential)

Reactions of C=C1O[C@H]2[C@@H]1C(=O)[C@H]2C
- C=C(C=C=O)O/C=C\C: reaction energy -13 ± 2 kJ/mol   barrier 104 ± 2 kJ/mol
- C=C=O.CC1C=CC1=O: reaction energy 36 ± 2 kJ/mol   barrier 243 ± 2 kJ/mol
- C=C[C@H]1OC(=C)[C@H]1C=O: reaction energy 15 ± 2 kJ/mol   barrier 335 ± 2 kJ/mol

---

Reactions of CCS/C(=C/CF)CC
- C=C.CCC(=S)CCF: reaction energy 94 ± 3 kJ/mol   barrier 205 ± 3 kJ/mol
- C=C/C(=C\C)SCC.F: reaction energy 45 ± 3 kJ/mol   barrier 235 ± 3 kJ/mol
- CCC(=S)C(CC)CF: reaction energy -19 ± 3 kJ/mol   barrier 308 ± 9 kJ/mol
- C.C=C(/C=C\F)SCC: reaction energy 88 ± 3 kJ/mol   barrier 351 ± 9 kJ/mol

---

Reactions of C=CC/C(Cl)=C\CC
- C/C=C\[C@]1(Cl)C[C@@H]1C: reaction energy 23 ± 2 kJ/mol   barrier 188 ± 3 kJ/mol
- C=CC=C=CCC.Cl: reaction energy 106 ± 2 kJ/mol   barrier 283 ± 2 kJ/mol
- C=CCC#CCC.Cl: reaction energy 117 ± 2 kJ/mol   barrier 284 ± 2 kJ/mol
- C#C.C=C(Cl)CCC: reaction energy 157 ± 2 kJ/mol   barrier 294 ± 2 kJ/mol
- C=C1CC1(Cl)CCC: reaction energy 69 ± 2 kJ/mol   barrier 335 ± 2 kJ/mol
- C[C@H]1C=C(Cl)C[C@@H]1C: reaction energy -85 ± 2 kJ/mol   barrier 366 ± 2 kJ/mol

---

Reactions of O=N/C(CO)=C(/O)F
- O.O=C(F)C1=NOC1: reaction energy -6 ± 2 kJ/mol   barrier 108 ± 2 kJ/mol
- F.O=C=C(CO)N=O: reaction energy 45 ± 2 kJ/mol   barrier 225 ± 2 kJ/mol

---

Reactions of C=C[C@H](SC)[C@@H](C)CC
- C/C=C/C(C)CC.C=S: reaction energy 105 ± 3 kJ/mol   barrier 174 ± 3 kJ/mol
- C/C=C/SC.C=CCC: reaction energy 93 ± 3 kJ/mol   barrier 249 ± 3 kJ/mol
- CSC1[C@@H](C)CC[C@@H]1C: reaction energy -70 ± 3 kJ/mol   barrier 400 ± 3 kJ/mol
- CS[C@H]1CC[C@@H](C)[C@@H]1C: reaction energy -75 ± 3 kJ/mol   barrier 442 ± 3 kJ/mol

---

Reactions of C[SiH2]C(N)=C=O
- C/[SiH]=C(\N)C=O: reaction energy 42 ± 2 kJ/mol   barrier 153 ± 2 kJ/mol
- C[SiH]1C(N)=C1O: reaction energy 64 ± 2 kJ/mol   barrier 325 ± 2 kJ/mol
- C[SiH2]C1=C(O)N1: reaction energy 204 ± 2 kJ/mol   barrier 386 ± 2 kJ/mol

---

Reactions of [O-]/C=C1/[S+]2OC12S
- O/C=C1/SOC1=S: reaction energy -37 ± 2 kJ/mol   barrier 21 ± 2 kJ/mol
- O=C=C(S)C(=O)S: reaction energy -134 ± 2 kJ/mol   barrier 154 ± 2 kJ/mol
- O=CC1=[S+]OC1[S-]: reaction energy 191 ± 9 kJ/mol   barrier 198 ± 2 kJ/mol
- O=CC(=S)C(O)=S: reaction energy -101 ± 2 kJ/mol   barrier 219 ± 9 kJ/mol

---

Reactions of C=C(COC)C(C)CC
- C=C(C)C(C)CC.C=O: reaction energy 29 ± 2 kJ/mol   barrier 206 ± 2 kJ/mol